Substitution at carbon, calculated barrier and reaction energy (gas phase, electronic energies; relative to the pair in contact; products in contact; closed-shell steps only; machine-learned potential, ±2 kJ/mol)

(barrier, reaction energy; kJ/mol)
- N=C=NCCCO.[Cl-] → N#C[NH-].OCCCCl: 298, +70
- C=C[O-].N=C=NCCCl → C=COCCCl.N#C[NH-]: 137, -16
- CCCN=C=N.[Br-] → CCCBr.N#C[NH-]: 306, +104
- N=C=NCN.[C-]#N → N#CCN.N#C[NH-]: 166, -47
- O=C1C=C(Br)C(=O)N1.[Cl-] → O=C1C=C(Cl)C(=O)N1.[Br-]: 74, +2
- CP(C)CN=C=N.[OH-] → CP(C)CO.N#C[NH-]: 100, -133
- C[S-].N=C=NCc1ccc(F)cc1 → CSCN=C=N.Fc1cc[c-]cc1: 403, +214